Computed activation energies (gas phase, electronic energies; closed-shell steps only; ±0.6 kcal/mol)

reaction, barrier (kcal/mol)
CCC(C)C(C)(C)C[SiH3]>>CCC1C[SiH2]CC1(C)C.[H][H]  79.5
CCC(C)C(C)(C)C[SiH3]>>CC(C)=C[SiH3].CCCC  99.6
CCC(C)C(C)(C)C[SiH3]>>C=C(C)C(C)CC.C[SiH3]  104.6